Calculated reactions, lowest barriers found (electronic energies, gas phase; relative to the pair in contact; products in contact; ±0.5 kcal/mol)

From FCC1CS1.[NH4+]

| product | barrier (kcal/mol) | reaction energy (kcal/mol) | kind |
|---|---|---|---|
| C1C2C[S+]12.F.N | 16 | 7 | loss of ammonia |